Easiest reactions found, calculated (electronic energies, gas phase; relative to separate molecules; from a machine-learned potential)

reaction, barrier, reaction energy (kcal/mol)
CC[C@@]1(C)C(=C=S)[C@H]1C >> C/C=C(/C)C(C)C#CS  36 ± 1  3 ± 1
CC[C@@]1(C)C(=C=S)[C@H]1C >> C=C(CC)C(C)C#CS  36 ± 1  4 ± 1
CC[C@@]1(C)C(=C=S)[C@H]1C >> C=CC(C)(C#CS)CC  38 ± 1  4 ± 1
CC[C@@]1(C)C(=C=S)[C@H]1C >> C/C=C(\C)C(C)C=C=S  56 ± 1  -10 ± 1
CC[C@@]1(C)C(=C=S)[C@H]1C >> C=CC(C)(C=C=S)CC  62 ± 1  -8 ± 1
C=CN1CN2OOC2O1 >> C=CN(CN=O)OC=O  14 ± 2  -57 ± 1
C=CN1CN2OOC2O1 >> C=CN1C[N+](=O)C([O-])O1  15 ± 2  2 ± 2
C=CN1CN2OOC2O1 >> C=CN1O[C@@H]2N[C@H]1OO2  57 ± 1  -41 ± 1
CCC1=CC(C)C1(C)C >> C/C=C/C(CC)=C(C)C  36 ± 1  -8 ± 1
CCC1=CC(C)C1(C)C >> CC1CC2(CC2)C1(C)C  87 ± 2  5 ± 1
CC1=C(C)OC1.NCCOC=O >> C=C1OC[C@@]1(C)[C@@H](O)OCCN  38 ± 1  -6 ± 1
CC1=C(C)OC1.NCCOC=O >> CC1=CO[C@@]1(C)[C@H](O)OCCN  47 ± 1  -2 ± 1
CC1=C(C)OC1.NCCOC=O >> C[C@@H]1CO[C@@]1(C)NCCOC=O  56 ± 1  -27 ± 1
C=CC1N[SiH2]1.C[C@H](S)[C@@H](C)S >> C[C@H](S)[C@@H](C)S[C@H](C)[C@@H]1N[SiH2]1  38 ± 1  -23 ± 1
C=CC1N[SiH2]1.C[C@H](S)[C@@H](C)S >> C[C@H](S)[C@@H](C)SCC[C@@H]1N[SiH2]1  55 ± 1  -21 ± 1
C=CC1N[SiH2]1.C[C@H](S)[C@@H](C)S >> C[C@H](S)[C@@H](C)SCC[C@H]1N[SiH2]1  55 ± 1  -20 ± 1
C=C1COC1S.O=CNC(=O)F >> C=C1CO[C@@H]1S[C@H](O)NC(=O)F  39 ± 1  -3 ± 1
C=C1COC1S.O=CNC(=O)F >> C[C@@]1(O/C=N\C(=O)F)CO[C@H]1S  51 ± 1  -3 ± 1
C=C1COC1S.O=CNC(=O)F >> C[C@@]1(O/C(F)=N\C=O)CO[C@H]1S  52 ± 1  8 ± 1
C=C1COC1S.O=CNC(=O)F >> O=CN(C[C@@H]1CO[C@@H]1S)C(=O)F  72 ± 1  -21 ± 1